Isomers by computed energy, kcal/mol (gas phase, no zero-point energy; best shapes found)

isomer,energy
CCC(C)(F)C(=O)C(F)F,0.0
CCO/C(=C\F)C(C)(F)F,17.0 ± 0.7
CCO/C(=C(\C)F)C(F)F,18.8 ± 0.7

---

isomer,energy
C=C1OC(C)=CC1(N)F,0.0
C=C[C@@H]1CC(=O)[C@@]1(N)F,8.1 ± 0.7
C=C[C@@H]1CC(=O)[C@]1(N)F,9.5 ± 0.7
C=C=CC(N)(F)C(=C)O,25.4 ± 0.7
C=C1C[C@@]2(O)[C@@H]1[C@@]2(N)F,31.0 ± 0.7

---

isomer,energy
C/C(=C/CNC=O)NO,0.0
C/C(=N\O)C(C=O)CN,2.7 ± 0.6
C/C(=N\O)[C@@H]1CN[C@@H]1O,13.9 ± 0.6
C/C(=[NH+]\[O-])[C@@H]1CN[C@@H]1O,25.6 ± 0.6

---

isomer,energy
CCC1=COCCN1,0.0
C=N/C(=C\OC)CC,21.6 ± 0.6
CCC1=C[OH+]CC[N-]1,64.4 ± 0.6
CCC1=CO[CH-]C[NH2+]1,69.7 ± 0.6

---

isomer,energy
CC[C@@]12OCSSN1[C@@H]2O,0.0
C[C@@H]1SCO[C@H]1[C@@H](O)N=S,5.2 ± 2.1
C/C=C(OCS)\C(O)=[NH+]/[S-],12.0 ± 2.1
C[C@@H]1SN2[C@@H](O)[C@@]12OCS,20.4 ± 2.1
C/C=C(/OCS)C(O)N=S,22.9 ± 2.1

---

isomer,energy
CCC(=C=CC#N)/C=C(\C)N,0.0
CC/C(C#CC#N)=C/C(C)N,4.9 ± 0.8
CCC1=CC(C)[NH2+]C(C#N)=[C-]1,37.1 ± 0.8